Calculated reaction path (gas phase, no zero-point energy; ±3 kJ/mol)

CC(C#N)/C(C#N)=N/C#N → [C-]#[N+]/C(=N\C#N)C(C)C#N ([1,2] shift of a group)

14
reactant, positions in Å
C -1.635 -0.806 -0.343
C -0.613 -0.239 0.636
C -0.054 -1.292 1.495
N 0.376 -2.136 2.155
C 0.522 0.487 -0.052
C 1.508 1.119 0.793
N 2.272 1.641 1.488
N 0.558 0.542 -1.331
C 1.554 1.207 -1.941
N 2.366 1.755 -2.567
H -1.167 -1.522 -1.012
H -2.427 -1.302 0.213
H -2.062 -0.004 -0.939
H -1.089 0.488 1.301

14
transition state, 220 kJ/mol above the reactant
C -1.671 -0.615 -0.242
C -0.524 -0.217 0.683
C -0.073 -1.363 1.483
N 0.232 -2.284 2.109
C 0.625 0.409 -0.063
C 2.154 0.311 0.721
N 1.630 1.355 0.971
N 0.552 0.698 -1.291
C 1.544 1.342 -1.919
N 2.345 1.894 -2.552
H -1.341 -1.366 -0.957
H -2.482 -1.026 0.351
H -2.026 0.253 -0.789
H -0.857 0.548 1.391

14
product, +70 kJ/mol relative to the reactant
C -1.826 -0.276 -0.111
C -0.541 -0.179 0.705
C -0.184 -1.477 1.294
N 0.072 -2.510 1.744
C 0.627 0.339 -0.102
C 2.827 0.574 1.180
N 1.815 0.472 0.583
N 0.485 0.650 -1.330
C 1.538 1.142 -2.008
N 2.381 1.580 -2.673
H -1.704 -0.978 -0.932
H -2.633 -0.617 0.531
H -2.077 0.698 -0.522
H -0.672 0.520 1.536

Bond lengths, start to saddle to product (Å; atoms in order): C5–C6 1.44, 1.72, 2.56; C5–N7 2.60, 1.72, 1.38